Calculated start, saddle point and product (gas phase, electronic energies; ±0.02 eV)

C[C@H]1C(=N)[C@@H]1N → C/C=C(/[NH-])C=[NH2+] (ring opening)

Start (Å)
C 1.25 1.23 0.54
C 0.56 0.10 -0.17
C -0.31 -0.83 0.57
N -0.47 -1.83 1.32
C -1.00 0.12 -0.29
N -1.72 -0.35 -1.44
H 1.45 2.06 -0.14
H 2.20 0.91 0.98
H 0.63 1.61 1.35
H 1.08 -0.33 -1.02
H 0.43 -2.18 1.64
H -1.46 0.97 0.20
H -1.53 -1.33 -1.62
H -1.49 0.18 -2.26

Saddle point (Å), 0.49 eV above the start
C -1.34 1.29 -0.74
C -0.73 0.57 0.42
C -0.29 -0.79 0.40
N -0.31 -1.77 1.23
C 0.85 -0.45 -0.39
N 2.06 -0.90 -0.01
H -2.43 1.28 -0.65
H -1.11 0.80 -1.68
H -1.03 2.33 -0.79
H -0.83 1.03 1.41
H -1.07 -1.65 1.90
H 0.77 0.08 -1.33
H 2.07 -1.45 0.83
H 2.89 -0.40 -0.26

Product (Å), 0.26 eV from the start
C -1.32 1.49 -0.64
C -1.05 0.54 0.49
C -0.02 -0.39 0.61
N 0.30 -1.24 1.59
C 0.90 -0.48 -0.50
N 1.85 -1.36 -0.32
H -2.35 1.37 -1.00
H -0.66 1.35 -1.49
H -1.22 2.53 -0.31
H -1.74 0.61 1.32
H -0.34 -1.17 2.37
H 0.86 0.10 -1.40
H 1.73 -1.82 0.61
H 2.57 -1.55 -0.99

Bond lengths, start to saddle to product (Å; atoms in order): C2–C5 1.57, 2.05, 2.42


C[C@@H]1/C(=N/CN)[C@@H]1O → CC([C]NCN)C=O

Start (Å)
C 0.28 0.92 -2.30
C -0.72 1.10 -1.19
C -0.33 0.78 0.18
N 0.58 0.92 1.05
C 0.54 -0.12 2.09
N 0.92 -1.40 1.49
C -1.31 -0.13 -0.41
O -0.92 -1.43 -0.71
H -0.23 0.82 -3.26
H 0.87 0.02 -2.13
H 0.95 1.77 -2.35
H -1.46 1.87 -1.32
H 1.20 0.19 2.89
H -0.47 -0.23 2.49
H 0.91 -2.13 2.20
H 1.87 -1.33 1.16
H -2.36 -0.02 -0.16
H -0.28 -1.68 -0.02

Saddle point (Å), 2.04 eV above the start
C 0.12 1.03 -2.12
C -0.92 0.95 -1.00
C -0.41 0.79 0.37
N 0.71 0.48 0.79
C 0.92 -0.08 2.13
N 1.21 -1.49 1.94
C -1.79 -0.29 -1.00
O -1.20 -1.52 -0.98
H -0.39 1.07 -3.09
H 0.77 0.16 -2.10
H 0.74 1.92 -2.01
H -1.60 1.80 -1.03
H 1.73 0.48 2.59
H 0.02 0.01 2.73
H 1.17 -1.98 2.83
H 2.14 -1.61 1.57
H -2.73 -0.30 -1.53
H -0.43 -1.50 -0.39

Product (Å), 0.16 eV from the start
C 0.40 0.83 -2.08
C -0.81 0.95 -1.14
C -0.24 0.98 0.28
N -0.15 -0.20 0.83
C 0.45 -0.40 2.14
N 1.57 -1.31 2.00
C -1.79 -0.15 -1.39
O -1.50 -1.33 -1.34
H 0.11 0.97 -3.11
H 0.85 -0.16 -1.97
H 1.14 1.59 -1.81
H -1.30 1.91 -1.31
H 0.69 0.60 2.50
H -0.29 -0.86 2.80
H 1.81 -1.72 2.89
H 2.38 -0.84 1.64
H -2.84 0.14 -1.56
H -0.44 -1.06 0.35

Bond lengths, start to saddle to product (Å; atoms in order): C3–C7 1.47, 2.23, 2.55; O8–H18 0.97, 0.97, 2.02; N4–H18 2.94, 2.57, 1.02


OCC1(S)C=CC1 → C=C/C=C(/S)CO (ring opening)

Start (Å)
O -0.05 -2.20 -0.60
C -0.19 -0.85 -1.03
C -0.29 0.02 0.20
S -1.81 -0.29 1.13
C 0.98 0.14 1.00
C 1.16 1.43 0.70
C -0.11 1.55 -0.11
H 0.01 -2.76 -1.38
H 0.69 -0.53 -1.60
H -1.08 -0.72 -1.65
H -1.63 -1.61 1.24
H 1.52 -0.59 1.59
H 1.92 2.16 0.95
H -0.88 2.18 0.32
H 0.00 1.78 -1.17

Saddle point (Å), 1.36 eV above the start
O -0.06 -2.31 -0.59
C -0.13 -0.90 -0.84
C -0.30 -0.20 0.49
S -1.67 -0.72 1.45
C 0.82 0.37 1.20
C 1.19 1.45 0.46
C 0.06 1.74 -0.38
H -0.07 -2.76 -1.44
H 0.78 -0.54 -1.31
H -0.99 -0.69 -1.49
H -2.00 -1.80 0.73
H 1.18 0.01 2.15
H 2.14 1.96 0.43
H -0.87 1.99 0.10
H 0.17 2.12 -1.39

Product (Å), -0.33 eV from the start
O -0.47 -2.35 -0.69
C -0.53 -0.93 -0.65
C -0.33 -0.48 0.76
S -1.24 -1.32 2.01
C 0.45 0.55 1.14
C 1.16 1.48 0.26
C 0.70 2.00 -0.88
H -0.68 -2.63 -1.58
H 0.24 -0.49 -1.28
H -1.51 -0.59 -1.00
H -1.26 -2.51 1.39
H 0.57 0.72 2.20
H 2.14 1.79 0.61
H -0.29 1.78 -1.24
H 1.30 2.69 -1.46

Bond lengths, start to saddle to product (Å; atoms in order): C3–C7 1.56, 2.16, 3.15